Calculated reaction energies (gas phase, electronic energies; products apart; closed-shell steps only)

**O=C1CCOC1=S**
→ OC1=CCOC1=S: ΔE -4.5 ± 0.5 kcal/mol  ([1,3] hydrogen shift)
→ O=CCC(=O)C=S: ΔE +11.6 ± 0.5 kcal/mol
→ [O-]C12C3COC1[S+]32: ΔE +19.7 ± 0.5 kcal/mol

**O=CC1CSBN1**
→ O[C@H]1[C@@H]2CSBN12: ΔE +29.1 ± 0.5 kcal/mol
→ C=C(C=O)NBS: ΔE +6.7 ± 0.5 kcal/mol
→ O/C=C1\CSBN1: ΔE +5.2 ± 0.5 kcal/mol  ([1,3] hydrogen shift)
→ B1NC=CS1.C=O: ΔE +16.4 ± 0.5 kcal/mol  (loss of formaldehyde)
→ B1N=CCS1.[CH]O: ΔE +95.0 ± 0.5 kcal/mol
→ B=NC(C=O)CS: ΔE +43.0 ± 0.5 kcal/mol
→ CSB/N=C\C=O: ΔE +24.7 ± 0.5 kcal/mol

**CCCC1(C)CCNC1(C)C**
→ CC/C=C(/C)CCNC(C)C: ΔE +15.2 ± 0.8 kcal/mol

**C=CC/N=C(\C)C(O)Cl**
→ C=CC/N=C(\C)C=O.Cl: ΔE +12.5 ± 0.6 kcal/mol  (loss of hydrogen chloride)
→ C=C/C=N/C(C)=C\O.Cl: ΔE +11.4 ± 0.6 kcal/mol  (loss of hydrogen chloride)
→ C/C(=C(/O)Cl)N1CC1C: ΔE +15.3 ± 0.6 kcal/mol
→ C=CCN/C(C)=C(/O)Cl: ΔE +8.8 ± 0.6 kcal/mol  ([1,3] hydrogen shift)
→ C#C.C=N[C@H](C)[C@@H](O)Cl: ΔE +42.8 ± 0.6 kcal/mol  (loss of acetylene)
→ C#C.C=N[C@H](C)[C@H](O)Cl: ΔE +41.7 ± 0.6 kcal/mol  (loss of acetylene)

**[BH3-]/[NH+]=C/C#N**
→ N#CC1[BH2-][NH2+]1: ΔE -15.4 ± 0.3 kcal/mol
→ BN=CC#N.[H][H]: ΔE +24.2 ± 0.3 kcal/mol  (loss of hydrogen)
→ [BH3-]/N=C/C#[NH+]: ΔE +56.4 ± 0.4 kcal/mol  ([1,4] hydrogen shift)

**CC(=O)/C=C\[O-]**
→ C=C([O-])/C=C\O: ΔE +26.7 ± 0.2 kcal/mol  ([1,5] hydrogen shift)